Lowest calculated barriers found (gas phase, no zero-point energy; ±0.018 eV)

OC1=CC=NC1
- OC1C=CN=C1: ΔE 0.49 eV; barrier 1.54 eV  ([1,5] hydrogen shift)
- Oc1cc[nH]c1: ΔE -0.38 eV; barrier 1.64 eV  ([1,5] hydrogen shift)
- O=C1CC=NC1: ΔE -0.23 eV; barrier 2.93 eV  ([1,3] hydrogen shift)
- C/N=C\C=C=O: ΔE 0.62 eV; barrier 3.66 eV
- O=C1C=CNC1: ΔE -0.39 eV; barrier 4.33 eV  ([1,5] hydrogen shift)